Dissociation, calculated reaction energy and barrier (electronic energies, gas phase; products in contact; closed-shell steps only)

(reaction energy, barrier; kcal/mol)
[NH+]#CN(CN)Cc1ccco1>>C=[NH2+].N=C=NCc1ccco1  +5.3 ± 0.8  5.9 ± 0.8
C=CCC[N+](=C)COC>>C=CCCN=C.C=[O+]C  +37.1 ± 0.6  42.0 ± 0.6
NCC(Cl)SN(O)CN>>NC/N=[S+]/C(Cl)CN.[OH-]  +46.8 ± 2.1  47.0 ± 2.1
C=N[C@@H](C[C@@H](N)Br)SC>>C=NC(CC=[NH2+])SC.[Br-]  +14.3 ± 0.6  24.2 ± 0.7
NNCNCO>>C=[NH+]CO.[NH-]N  +61.0 ± 2.0  63.9 ± 2.0
C=N/C(Cl)=C\C(=C=S)ON>>C=N/C(Cl)=C\C#C[S-].[NH2+]=O  +31.2 ± 2.1  35.2 ± 2.2
COC(Cl)=C=C(C)N>>COC#CC(C)=[NH2+].[Cl-]  +11.7 ± 0.6  20.5 ± 0.6
CC1(Br)NCCOP1>>CC1=[PH]=[O+]CCN1.[Br-]  +4.6 ± 0.6  16.9 ± 0.6